Loss of ketene, calculated (gas phase, electronic energies; products apart, ions in contact; closed-shell steps only; ±0.6 kcal/mol)

reaction energy in kcal/mol
C=C(OC)OC(C)=O | C=C=O.COC(C)=O | 6
C=C(O)C(C)(CCC)OCl | C=C=O.CCCC(C)OCl | 16
C#COC(C)=C=C=C(C)C | C=C=C=C=C(C)C.C=C=O | -7
C=C(O)NO[C@@H](C)[C@@H](C)N | C=C=O.C[C@H](ON)[C@@H](C)N | 20
C=C(C)CC#CCC(=C)O | C=C=CCC(=C)C.C=C=O | 18
C=C(O)C(Br)=C=COC=O | C=C=O.O=COCC#CBr | 24
CC(=O)OC(=[OH+])C1=CCC1 | C=C=O.OC(=[OH+])C1=CCC1 | 23
COS(=O)(=O)OCC=O | C=C=O.COS(=O)(=O)O | 8
C=C(O)C(CS)NC | C=C=O.CNCCS | 18
COS(=O)(=O)OCOC(C)=O | C=C=O.COS(=O)(=O)OCO | 37
O=C1C[SiH](Cl)CO1 | C=C=O.Cl[SiH]1CO1 | 45